Calculated reactions, lowest barriers found (gas phase, electronic energies; reactants and products apart; machine-learned potential, ±2 kJ/mol)

Reactant: C=CN1NC1S.NC1=CC(N)O1
Product: C[C@@H]([C@@H]1C(=N)O[C@@H]1N)N1N[C@@H]1S
Barrier: 148 kJ/mol
Reaction energy: -181 kJ/mol

Reactant: C=CN1NC1S.NC1=CC(N)O1
Product: C[C@@H](N1N[C@@H]1S)[C@]1(N)C=C(N)O1
Barrier: 205 kJ/mol
Reaction energy: -121 kJ/mol

* * *

Reactant: C=NC(Cl)(Cl)C(C)F
Product: CC(F)/C(Cl)=N\CCl
Barrier: 170 kJ/mol
Reaction energy: -7 kJ/mol

Reactant: C=NC(Cl)(Cl)C(C)F
Product: C=N/C(Cl)=C(\C)F.Cl
Barrier: 250 kJ/mol
Reaction energy: 47 kJ/mol

Reactant: C=NC(Cl)(Cl)C(C)F
Product: C=CC(Cl)(Cl)N=C.F
Barrier: 270 kJ/mol
Reaction energy: 70 kJ/mol

Reactant: C=NC(Cl)(Cl)C(C)F
Product: C/C(F)=C(\Cl)NCCl
Barrier: 306 kJ/mol
Reaction energy: -3 kJ/mol

Reactant: C=NC(Cl)(Cl)C(C)F
Product: C=N[C@@](C)(Cl)[C@H](F)Cl
Barrier: 330 kJ/mol
Reaction energy: -12 kJ/mol

Reactant: C=NC(Cl)(Cl)C(C)F
Product: FC1CCNC1(Cl)Cl
Barrier: 391 kJ/mol
Reaction energy: -62 kJ/mol